Calculated reaction energies (gas phase, no zero-point energy; products apart)

reaction, reaction energy (eV)
CCC(C)(C)[SiH2]/N=C/N>>CCC(C)(C)[SiH2]NC=N  -0.01 ± 0.03
CCC(C)(C)[SiH2]/N=C/N>>CCC(C)(C)[SiH3].N#CN  1.62 ± 0.03
CCC(C)(C)[SiH2]/N=C/N>>N.[C-]#[N+][SiH2]C(C)(C)CC  0.78 ± 0.03
CCC(C)(C)[SiH2]/N=C/N>>CC(C)CC[SiH2]/N=C/N  -0.08 ± 0.03
OC[C@@H]1CS[C@H](O)[C@@]1(F)CBr>>O=C[C@@](F)(CBr)[C@H](CO)CS  0.79 ± 0.03
OC[C@@H]1CS[C@H](O)[C@@]1(F)CBr>>C=O.O[C@H]1SCC[C@]1(F)CBr  0.85 ± 0.03
C#C/C(F)=C(\C)C(C)=C=C>>C=C=C(C)C(=C)C(F)=C=C  0.14 ± 0.03
C#C/C(F)=C(\C)C(C)=C=C>>CC1=C2CC=C=C(F)C12C  1.20 ± 0.03
C#C/C(F)=C(\C)C(C)=C=C>>C=C=C(F)C1(C)CC1=C=C  0.90 ± 0.03
C#C/C(F)=C(\C)C(C)=C=C>>C=C=C(C)C1CC=C=C1F  1.42 ± 0.03
CNC(=O)C1CC1>>C/N=C(/O)C1CC1  0.65 ± 0.02
CNC(=O)C1CC1>>CNC1=CCCO1  0.51 ± 0.02
CNC(=O)C1CC1>>CNC(O)=C1CC1  1.69 ± 0.02
CNC(=O)C1CC1>>CCC1O/C1=N\C  1.42 ± 0.02
CNC(=O)C1CC1>>COC(=N)C1CC1  0.81 ± 0.02
CNC(=O)C1CC1>>C1CC1.CN=C=O  0.96 ± 0.02
C/C=N/N(C)C(C)C(=O)F>>C=CC(=O)F.CC/N=N/C  0.90 ± 0.03
C/C=N/N(C)C(C)C(=O)F>>CC#N.CNC(C)C(=O)F  -0.68 ± 0.03
C/C=N/N(C)C(C)C(=O)F>>C/C=N/N(C)C(C)=C=O.F  1.57 ± 0.03
C=C1N=C(OCC)SNS1>>CCOC1=[S+]CC(S[NH-])=N1  0.18 ± 0.03
C=C1N=C(OCC)SNS1>>CCOC1=NC2(C)SN2S1  0.03 ± 0.03
C=C1N=C(OCC)SNS1>>C=C1N=C(OCC)[NH+]([S-])S1  1.22 ± 0.03
C=C1N=C(OCC)SNS1>>C=C.C=C1N=C(O)SNS1  0.80 ± 0.03
C=C1N=C(OCC)SNS1>>C=C=NC(OCC)SN=S  2.03 ± 0.09
CCC1=C([SiH2]F)CC1>>C=C(CC)C(=C)[SiH2]F  -0.21 ± 0.02
O=C1OCC2=C1CP2>>C=C1C(=O)OCC1=P  -0.27 ± 0.02
O=C1OCC2=C1CP2>>O=C1OC[C@@H]2P3C[C@@]123  -0.14 ± 0.02
O=C1OCC2=C1CP2>>O=C=C1CPC1C=O  0.74 ± 0.02
O=C1OCC2=C1CP2>>O=C1OCC2=PCC12  0.14 ± 0.02
O=C1OCC2=C1CP2>>O=C=C1CP/C1=C/O  0.97 ± 0.02
O=C1OCC2=C1CP2>>OC1=C2CP=C2CO1  0.87 ± 0.03